Calculated relative energies of isomers, kcal/mol (gas phase, no zero-point energy; best shapes found; machine-learned potential, ±0.6 kcal/mol)

| isomer | energy |
|---|---|
| CC(=O)NC(=O)CO | 0 |
| C/C(O)=N\C(=O)CO | 15 |
| C=C(O)/N=C(\O)CO | 29 |

| isomer | energy |
|---|---|
| C/C=C(O)/C(F)=C\SC | 0 |
| C/C=C(O)\C(F)=C\SC | 3 |
| CS[C@H]1C(F)=C(O)[C@H]1C | 11 |
| CCC(SC)C(F)=C=O | 13 |

| isomer | energy |
|---|---|
| C[C@H]1CN=C[C@H]1C=O | 0 |
| C=CCN/C=C/C=O | 13 |
| C=CCC(C=N)C=O | 16 |
| C=CC/N=C/C=C/O | 22 |

| isomer | energy |
|---|---|
| C/C=[N+](\[SiH3])C([O-])=C=O | 0 |
| C[C@H]1O[C@]2(C=O)[SiH2]N12 | 3 |
| CC1OC(=C=O)N1[SiH3] | 5 |

| isomer | energy |
|---|---|
| CC1=NC[C@H](N)[C@@H]1C | 0 |
| CC1=NCNCC1C | 4 |
| CC1=C(C)NCNC1 | 8 |
| C/N=C(C)\C(C)=C\N | 17 |
| C=C(C)/C(C)=N\CN | 20 |
| C=N/C(C)=C(/C)CN | 26 |
| C/N=C(/C)C1(C)CN1 | 32 |

| isomer | energy |
|---|---|
| N=CSC(=N)C(=O)C=O | 0 |
| C=NOC(=C=O)C(N)=S | 27 |
| N=C1SCNOC1=C=O | 37 |
| O=C1NC2=C1ONCS2 | 42 |
| C=NOC(=C=O)C(=N)S | 43 |

| isomer | energy |
|---|---|
| O=C(F)C1CC1 | 0 |
| OC(F)=C1CC1 | 38 |
| OC#CCCF | 45 |

| isomer | energy |
|---|---|
| CCC(=C=O)CSC | 0 |
| CSC/C=C1\CCO1 | 16 |
| CCOC#CCSC | 39 |

| isomer | energy |
|---|---|
| N=CC(C/C=C/CO)CC(=O)O | 0 |
| C=CC(CO)N/C=C/CC(=O)O | 6 |
| C=C[C@H](CO)N[C@H]1C=C[C@@H](O)O1 | 24 |

| isomer | energy |
|---|---|
| C=C[C@H]1C=N[C@@H](C(C)=O)CC1 | 0 |
| C=CC(C=N)C/C=C/C(C)=O | 15 |
| C=C/C=C/NC(C=C)C(C)=O | 17 |
| C=CC/C=N/C(C=C)C(C)=O | 21 |